Calculated relative energies of isomers, kcal/mol (gas phase, electronic energies; best shapes found; ±0.6 kcal/mol)

| isomer | energy |
|---|---|
| N#CCCC1SCC1=O | 0.0 |
| N#CC/C=C\C(=O)CS | 5.9 |
| N#C/C=C/C=C(\O)CS | 6.8 |
| N#CC/C=C\C(O)=C/S | 15.3 |
| N#CC/C=C\C1(O)CS1 | 16.8 |